Isomers, calculated energies in kcal/mol (gas phase, no zero-point energy; best shapes found; from a machine-learned potential)

isomer,energy
CN1CCC1=S,0.0
CSC1=NCC1,10.9 ± 0.4
C/N=C/CC=S,12.1 ± 0.4
CN1CC=C1S,27.6 ± 0.4
C[NH+]1CC=C1[S-],31.0 ± 0.4

isomer,energy
C=CC=C=C(N)C(=C)F,0.0
C=C(F)C(=N)C1=CC1C,15.3 ± 0.6
CC1=C[C@]12C[C@H](F)C2=N,18.1 ± 0.6
C=C(F)/C(N)=C1C=C\1C,20.0 ± 0.6
C[C@H]1C=C1C1=N[C@@]1(C)F,31.7 ± 0.6

isomer,energy
CC[C@H]1S[C@H](F)N=C1N,0.0
CC[C@H]1S[C@H](F)NC1=N,2.8 ± 0.6
CCCSC(F)NC#N,21.5 ± 0.6
CCCSC(F)N=C=N,25.2 ± 0.6

isomer,energy
O=C1CSSC=C1Cl,0.0
O=C1CSS/C1=C/Cl,5.3 ± 0.6
OC1=CSS/C1=C/Cl,10.9 ± 0.6
O=C(C=S)C(=S)CCl,27.0 ± 0.6
O=C(C=S)/C(S)=C\Cl,28.1 ± 0.6

isomer,energy
O=C1CCSN1,0.0
NC(=O)CC=S,0.9 ± 0.4
OC1=NSCC1,4.3 ± 0.4
OC1=CCSN1,21.9 ± 0.4
NSCC=C=O,28.2 ± 0.4
[O-]/C=N/[S+]1CC1,51.2 ± 0.4
[O-]C1=CC[SH+]N1,60.8 ± 0.5

isomer,energy
OCC1OCSN(P)CO1,0.0
OCC(OC=S)OCNP,2.0 ± 0.7
OC1COCSN(P)CO1,2.7 ± 0.7
OCC(OCS)OCN=P,13.7 ± 0.7
O/C=C/OCSN(P)CO,15.7 ± 0.7
OCN(P)SCOC1CO1,23.4 ± 0.7

isomer,energy
N#CB(O)O,0.0
N#COBO,34.6 ± 0.3
OB1N=C1O,59.4 ± 0.4

isomer,energy
CC1CN(CF)CS1,0.0
FCN1CCCSC1,3.3 ± 0.6
C/C=C/N(CF)CS,15.0 ± 0.6
C=NCC(C)SCF,16.0 ± 0.6
C=NCSC(C)CF,17.8 ± 0.6
C=CCN(CF)CS,20.5 ± 0.6
[CH2-][S+]1C(C)CN1CF,57.8 ± 0.6

isomer,energy
C#C/C(C)=C(\C)NC=C=O,0.0
CC1=C=COC(C=N)=C1C,3.8 ± 0.8
C=C1NC=C1OCC#CC,30.6 ± 0.8
CC1=C=COC2=CNC12C,31.3 ± 0.8

isomer,energy
C=C/N=C\C(=C)C,0.0
C=C=NC=C(C)C,0.4 ± 0.5
C=C1N=CC1(C)C,3.1 ± 0.5
C#C/N=C/C(C)C,14.2 ± 0.5
C=C(C)[CH-][N+]#CC,19.0 ± 0.5
CC1(C)[CH-][N+]#CC1,44.3 ± 2.1